[1,5] hydrogen shift, calculated barrier and reaction energy (gas phase, electronic energies; closed-shell steps only)

(barrier, reaction energy; kcal/mol)
CC(=O)/C=C\S | C/C(O)=C/C=S | 4.3 ± 0.4 | -1.8 ± 0.4
O=C(/C=C\O)CO | O=C/C=C(\O)CO | 6.3 ± 0.3 | 3.7 ± 0.3
CN(C)CC(=O)/C=C\N | CN(C)C/C(O)=C/C=N | 9.6 ± 0.6 | 6.5 ± 0.6
C=C(PO)/C(C)=C(\C)C(=N)O | C=C(C(=N)O)/C(C)=C(\C)PO | 36.5 ± 0.8 | 1.5 ± 0.8
NC(C#CO)(C#CO)CCO | [NH3+]C(C#C[O-])(C#CO)CCO | 36.6 ± 0.8 | 2.5 ± 0.8
CC(=O)/C=C\[SiH3] | C/C(O)=C/C=[SiH2] | 42.6 ± 0.4 | 25.3 ± 0.4
C=NC1=CCNC=C1 | C=NC1=CC=NCC1 | 47.2 ± 0.6 | -3.1 ± 0.6
CCC(=C=C=S)C(C)CNS | C/C=C(\C#CS)C(C)CNS | 56.8 ± 0.8 | 2.9 ± 0.8
CC1OCC=C1/N=C\[SiH3] | CC1OCC/C1=N/C=[SiH2] | 58.5 ± 0.7 | 14.1 ± 0.6
CC1=C(N)SC=C=C1 | CC1=CC#CSC1N | 67.6 ± 0.6 | 24.2 ± 0.6